Calculated start, saddle point and product (gas phase, no zero-point energy; from a machine-learned potential, ±0.7 kcal/mol)

COCCC(=O)SCOC(C)=O → C=CC(=O)SCOC(C)=O.CO (loss of methanol)

24
reactant, positions in Å
C -0.5 0.1 -1.9
C -0.7 0.4 -0.4
O -1.2 -0.4 0.3
S -0.1 2.0 0.1
C -0.5 1.8 1.8
C -1.0 -1.2 -2.4
O -0.9 -1.4 -3.8
C 0.4 -1.6 -4.2
O 0.6 1.1 2.5
C 0.4 0.9 3.8
C 1.5 0.1 4.4
O -0.5 1.4 4.4
H 0.6 0.3 -2.1
H -1.0 0.9 -2.5
H -1.4 1.3 1.9
H -0.6 2.8 2.3
H -0.4 -2.0 -1.9
H -2.0 -1.3 -2.1
H 1.0 -0.7 -4.1
H 0.3 -1.8 -5.3
H 0.9 -2.5 -3.7
H 1.5 -0.9 4.0
H 1.4 0.0 5.5
H 2.5 0.6 4.2

24
transition state, 57.7 kcal/mol above the reactant
C 0.2 -0.3 -1.5
C -0.6 0.2 -0.4
O -1.5 -0.3 0.1
S -0.1 1.9 0.0
C -0.7 1.9 1.7
C -0.1 -1.6 -2.0
O -0.7 -1.3 -3.4
C 0.2 -1.5 -4.5
O 0.3 1.2 2.5
C -0.0 1.2 3.8
C 1.0 0.5 4.6
O -1.0 1.7 4.3
H 1.2 0.1 -1.6
H -0.5 -0.2 -2.9
H -1.6 1.3 1.7
H -0.9 2.9 2.0
H 0.8 -2.3 -2.2
H -0.9 -2.1 -1.5
H 1.1 -1.0 -4.3
H -0.3 -1.0 -5.4
H 0.3 -2.5 -4.7
H 1.1 -0.5 4.2
H 0.8 0.4 5.6
H 2.0 1.0 4.4

24
product, 11.9 kcal/mol relative to the reactant
C -0.3 -0.7 -1.2
C -0.5 -0.2 0.2
O -1.3 -0.7 1.0
S 0.4 1.3 0.5
C -0.1 1.6 2.2
C -1.0 -1.8 -1.6
O -0.1 -0.5 -4.4
C 0.3 -0.3 -5.8
O 0.7 0.8 3.1
C 0.3 0.9 4.3
C 1.2 0.0 5.2
O -0.6 1.6 4.7
H 0.3 -0.2 -1.8
H -0.8 0.2 -4.3
H -1.2 1.3 2.3
H -0.0 2.6 2.4
H -0.9 -2.2 -2.6
H -1.7 -2.3 -1.0
H 0.7 0.7 -6.0
H -0.5 -0.6 -6.5
H 1.1 -1.0 -5.9
H 1.1 -1.0 4.9
H 0.9 0.1 6.2
H 2.2 0.3 5.1

Bond lengths, start to saddle to product (Å; atoms in order): C1-H14 1.09, 1.58, 3.25; C6-O7 1.41, 1.59, 3.24; O7-H14 2.66, 1.14, 0.96


FC(F)(F)c1ccc[nH]1.[Br-] → FC(F)(Br)c1ccc[nH]1.[F-] (substitution at carbon)

14
reactant, positions in Å
C 1.1 0.9 -1.4
C -0.2 1.0 -1.1
C -0.5 0.2 -0.0
N 0.6 -0.4 0.4
C 1.7 0.0 -0.4
C -1.8 -0.0 0.7
F -2.8 0.6 0.0
F -2.2 -1.3 0.7
F -1.8 0.4 1.9
H 1.7 1.3 -2.1
H -1.0 1.5 -1.7
H 0.8 -1.0 1.2
H 2.7 -0.3 -0.2
Br 1.8 -2.3 2.7

14
transition state, 71.5 kcal/mol above the reactant
C 1.0 0.9 -1.4
C -0.3 0.9 -0.8
C -0.2 -0.0 0.2
N 1.1 -0.5 0.2
C 1.8 0.1 -0.7
C -1.2 -0.5 1.2
F -2.8 0.7 -0.2
F -2.0 -1.4 0.8
F -1.7 0.4 2.0
H 1.3 1.5 -2.3
H -1.2 1.4 -1.1
H 1.4 -1.1 1.0
H 2.9 -0.2 -0.9
Br -0.0 -1.7 2.7

14
product, 61.5 kcal/mol relative to the reactant
C 0.9 1.0 -1.2
C -0.3 0.9 -0.4
C -0.2 -0.2 0.3
N 1.0 -0.9 0.0
C 1.7 -0.1 -0.9
C -1.1 -0.8 1.3
F -2.1 2.8 -0.7
F -1.6 -2.0 0.9
F -2.2 -0.1 1.5
H 1.2 1.7 -1.9
H -1.1 1.7 -0.5
H 1.4 -1.7 0.5
H 2.7 -0.5 -1.2
Br -0.3 -1.2 3.0

Bond lengths, start to saddle to product (Å; atoms in order): C6-F7 1.35, 2.31, 4.25; C6-Br14 4.74, 2.36, 2.01


CC#CCC(=O)SC → CC#C/C=C(/O)SC ([1,3] hydrogen shift)

16
reactant, positions in Å
C -0.9 -0.8 -1.2
C -1.6 0.0 -0.2
O -2.8 0.2 -0.2
S -0.6 0.8 1.1
C -1.9 1.6 2.0
C 0.6 -0.8 -1.1
C 1.8 -0.8 -1.0
C 3.2 -0.8 -0.8
H -1.2 -0.4 -2.2
H -1.3 -1.8 -1.1
H -1.4 2.0 2.9
H -2.4 2.3 1.4
H -2.6 0.9 2.3
H 3.7 -0.8 -1.8
H 3.6 0.0 -0.2
H 3.6 -1.7 -0.3

16
transition state, 65.3 kcal/mol above the reactant
C -0.7 -0.9 -0.9
C -1.4 -0.2 0.2
O -2.6 0.0 -0.2
S -0.8 0.3 1.7
C -2.1 1.4 2.2
C 0.8 -0.8 -1.0
C 1.9 -0.7 -1.2
C 3.4 -0.5 -1.4
H -2.0 -0.4 -1.3
H -1.1 -1.9 -1.0
H -1.7 1.9 3.1
H -2.2 2.2 1.5
H -3.0 0.9 2.4
H 3.6 -0.5 -2.5
H 3.7 0.4 -1.0
H 3.9 -1.3 -0.9

16
product, 16.6 kcal/mol relative to the reactant
C -0.6 -0.8 -1.0
C -1.3 -0.2 -0.1
O -2.7 -0.2 -0.1
S -0.7 0.5 1.4
C -2.0 1.6 1.9
C 0.8 -0.8 -1.0
C 2.0 -0.8 -0.9
C 3.5 -0.7 -0.9
H -3.0 -0.6 -1.0
H -1.1 -1.3 -1.8
H -1.6 2.1 2.7
H -2.2 2.3 1.1
H -2.9 1.0 2.1
H 3.9 -0.7 -1.9
H 3.8 0.2 -0.4
H 3.9 -1.6 -0.3

Bond lengths, start to saddle to product (Å; atoms in order): C1-H9 1.09, 1.51, 2.41; O3-H9 2.62, 1.27, 0.96